Isomers, calculated energies in eV (gas phase, electronic energies; best shapes found)

isomer,energy
O=C1NCOS1,0.00
CN1C(=O)S1=O,1.33 ± 0.02
CN1OSC1=O,2.02 ± 0.02
C/N=C(/[O-])[S+]=O,2.57 ± 0.09

isomer,energy
C=NC(P)(C#N)SSCOC,0.00
C=NSC(P)(C#N)SCOC,0.43 ± 0.03
C=NSC1(SCOC)PC1=N,1.39 ± 0.03
COCSC(P)=C=NCN=S,2.11 ± 0.09

isomer,energy
C=NC#C[C@H](C)[C@H]1OB1C,0.00
CN=C=C1C[C@@H]1[C@H]1OB1C,0.30 ± 0.03
C=[NH+][C-]=C=C(C)C1OB1C,1.49 ± 0.03

isomer,energy
C=C=C[C@H](C)[C@@]1(C(C)C)PS1,0.00
C=C=CC(C)/C(=P\S)C(C)C,0.13 ± 0.03
C=C=CC(C)C(PS)=C(C)C,0.17 ± 0.03
C=C=C1[C@H](C)[C@]1(PS)C(C)C,0.75 ± 0.03

isomer,energy
C/C=N/C(CO)=C(/CC)O[SiH3],0.00
CCC(=O)/C(CO)=N\C(C)[SiH3],0.59 ± 0.03
C/C=C(O)\C(CO)=N/C(C)[SiH3],0.98 ± 0.03

isomer,energy
CNO/C=C1/SCN=C1C,0.00
CNOC1CN=C(C)C1=S,0.06 ± 0.03
C=N/C(C)=C1\SC1ONC,1.33 ± 0.03
C=N[C@]1(C)C(=S)[C@H]1ONC,2.11 ± 0.03

isomer,energy
C[C@H]1O[C@@H](N)[C@H](F)OP1,0.00
C/C=P/O[C@@H](F)[C@H](N)O,0.21 ± 0.03
CC(OC=N)POCF,0.44 ± 0.03
C[C@@H](O)PO[C@@H](F)C=N,0.63 ± 0.03

isomer,energy
N=C(F)CN=C=C=C=O,0.00
N=C(F)C1=NCC1=C=O,0.26 ± 0.03
C=NC(=C=C=O)C(=N)F,0.52 ± 0.03
C=NC(=C=C([O-])F)C#[NH+],1.85 ± 0.03

isomer,energy
N#CC(=S)C(N)(Cl)Cl,0.00
N#C[C@]1(Cl)S[C@]1(N)Cl,0.13 ± 0.02
N#CC1(N)SC1(Cl)Cl,0.14 ± 0.02

isomer,energy
CC(C)=C(C)C(=O)CS,0.00
COC1(C=C(C)C)CS1,0.85 ± 0.03
COC1=C(C(C)C)SC1,0.93 ± 0.03
COC(=C=C(C)C)CS,1.42 ± 0.03